Computed reactant, transition state and product (gas phase, electronic energies; ±0.3 kcal/mol)

OCC1CCCC1 → C=C1CCCC1.O (loss of water)

Reactant (Å):
C -0.9 -1.6 0.3
C 0.4 -1.0 -0.1
C 0.1 0.4 -0.5
C -0.9 0.9 0.6
C -1.7 -0.4 0.9
C 1.3 1.4 -0.6
O 2.2 1.0 -1.6
H -0.8 -2.4 1.1
H -1.4 -2.0 -0.5
H 1.1 -1.0 0.8
H 0.9 -1.6 -0.9
H -0.4 0.4 -1.5
H -0.3 1.2 1.5
H -1.5 1.7 0.3
H -2.7 -0.3 0.4
H -1.9 -0.5 1.9
H 1.8 1.4 0.4
H 1.0 2.4 -0.8
H 2.5 0.1 -1.4

Transition state (Å), 73.1 kcal/mol above it:
C -1.0 -1.5 0.4
C 0.5 -1.1 0.4
C 0.4 0.4 -0.0
C -0.9 1.0 0.5
C -1.7 -0.3 1.0
C 1.5 1.1 -0.3
O 1.2 1.1 -2.3
H -1.2 -2.4 1.0
H -1.3 -1.7 -0.6
H 0.9 -1.2 1.4
H 1.1 -1.7 -0.2
H 0.5 0.4 -1.4
H -0.8 1.7 1.3
H -1.5 1.5 -0.3
H -2.8 -0.2 0.8
H -1.6 -0.3 2.1
H 2.5 0.7 -0.4
H 1.5 2.2 -0.3
H 1.8 0.6 -2.8

Product (Å), at 5.2 kcal/mol:
C -0.9 -1.4 0.4
C 0.6 -1.0 0.6
C 0.6 0.5 0.4
C -0.8 1.0 0.5
C -1.6 -0.1 1.0
C 1.7 1.2 0.1
O 0.1 0.1 -2.7
H -1.2 -2.3 0.8
H -1.2 -1.4 -0.7
H 0.9 -1.3 1.6
H 1.2 -1.6 -0.1
H 0.7 0.5 -2.0
H -0.8 1.9 1.2
H -1.1 1.4 -0.4
H -2.7 -0.1 0.8
H -1.6 -0.2 2.1
H 2.7 0.7 0.0
H 1.7 2.3 0.0
H 0.7 0.2 -3.5

Changing bonds at start, saddle and product (Å; atoms numbered as listed): C3-H12 1.09, 1.36, 2.37; C6-O7 1.42, 1.94, 3.40; O7-H12 2.67, 1.32, 0.96


OCCC1CCCC1 → C=CC1CCCC1.O (loss of water)

Reactant (Å):
C -2.1 -0.0 -0.3
C -0.8 0.3 -0.9
C 0.2 -0.2 0.2
C -0.5 0.3 1.5
C -2.0 0.0 1.3
C 1.6 0.3 0.0
C 2.3 -0.2 -1.2
O 2.4 -1.6 -1.3
H -2.9 0.7 -0.6
H -2.5 -1.0 -0.6
H -0.6 1.3 -1.0
H -0.6 -0.3 -1.8
H 0.2 -1.3 0.3
H -0.3 1.4 1.5
H -0.1 -0.1 2.4
H -2.6 0.8 1.7
H -2.2 -0.9 1.7
H 1.6 1.4 0.1
H 2.3 -0.0 0.9
H 3.3 0.2 -1.3
H 1.8 0.2 -2.1
H 1.5 -1.9 -1.4

Transition state (Å), 71.2 kcal/mol above it:
C -2.3 0.4 -0.3
C -1.0 0.7 -0.9
C 0.0 -0.1 -0.1
C -0.5 0.2 1.4
C -2.0 0.2 1.2
C 1.5 0.3 -0.3
C 2.2 -0.4 -1.3
O 3.2 -1.4 -0.1
H -3.1 1.2 -0.4
H -2.8 -0.5 -0.7
H -0.7 1.8 -0.8
H -0.9 0.4 -2.0
H -0.1 -1.2 -0.3
H -0.1 1.2 1.7
H -0.1 -0.5 2.1
H -2.5 1.0 1.9
H -2.4 -0.8 1.6
H 1.8 1.3 -0.0
H 2.3 -0.7 0.3
H 3.1 0.1 -1.8
H 1.8 -1.1 -1.9
H 3.0 -2.4 -0.2

Product (Å), at 7.8 kcal/mol:
C -2.4 0.5 -0.3
C -1.1 0.9 -1.1
C -0.1 -0.0 -0.5
C -0.4 0.0 1.0
C -1.9 0.1 1.1
C 1.3 0.4 -0.8
C 2.2 -0.3 -1.5
O 3.1 -1.3 1.6
H -3.2 1.2 -0.3
H -2.8 -0.4 -0.8
H -0.9 1.9 -0.8
H -1.2 0.8 -2.1
H -0.2 -1.0 -0.9
H 0.1 0.9 1.4
H 0.1 -0.8 1.5
H -2.2 0.8 1.9
H -2.3 -0.9 1.4
H 1.6 1.4 -0.5
H 2.8 -1.0 0.7
H 3.2 0.0 -1.8
H 1.9 -1.3 -1.9
H 2.7 -2.1 1.7

Changing bonds at start, saddle and product (Å; atoms numbered as listed): C6-H19 1.09, 1.40, 2.52; C7-O8 1.42, 1.88, 3.38; O8-H19 2.71, 1.28, 0.96